Easiest reactions found, calculated (gas phase, no zero-point energy; products apart; from a machine-learned potential, ±2 kJ/mol)

# O=CC(O)(Cl)CO
- Cl.O=CC(=O)CO: Ea = 165 kJ/mol; reaction energy 56 kJ/mol  (loss of hydrogen chloride)
- C=O.O/C=C(\O)Cl: Ea = 190 kJ/mol; reaction energy 142 kJ/mol  (loss of formaldehyde)
- Cl.O=C/C(O)=C/O: Ea = 191 kJ/mol; reaction energy 31 kJ/mol  (loss of hydrogen chloride)
- Cl.O=C/C(O)=C\O: Ea = 209 kJ/mol; reaction energy 57 kJ/mol  (loss of hydrogen chloride)
- O[C@H]1OC[C@]1(O)Cl: Ea = 227 kJ/mol; reaction energy 52 kJ/mol
- Cl.O=CC(=O)C=O.[H][H]: Ea = 314 kJ/mol; reaction energy 205 kJ/mol

# CC(O)([SiH3])C#CCO
- CC(O)=C=C([SiH3])CO: Ea = 187 kJ/mol; reaction energy -43 kJ/mol  ([1,3] shift of a group)
- C=C=C=C(C)O.O[SiH3]: Ea = 245 kJ/mol; reaction energy -54 kJ/mol
- CC([SiH3])=C=C(O)CO: Ea = 267 kJ/mol; reaction energy -38 kJ/mol  ([1,3] shift of a group)
- C=C([SiH3])C#CCO.O: Ea = 271 kJ/mol; reaction energy 28 kJ/mol  (loss of water)
- C=C=C(O)C(C)(O)[SiH3]: Ea = 321 kJ/mol; reaction energy -19 kJ/mol  ([1,3] shift of a group)
- CC1([SiH3])O/C1=C/CO: Ea = 322 kJ/mol; reaction energy 2 kJ/mol
- C.O=C([SiH3])C#CCO: Ea = 386 kJ/mol; reaction energy 58 kJ/mol  (loss of methane)